Isomers, calculated energies in kcal/mol (gas phase, electronic energies; best shapes found; from a machine-learned potential, ±0.6 kcal/mol)

CCC(C)[SiH2]C1CCC1  0.0
C=C[C@](C)([SiH3])[C@@H](C)CC  2.4
CCC(C)C1([SiH3])CCC1  4.6

---

NC(=O)C(N)/C=N\C=C/O  0.0
N[C@H]1C=NCO[C@]1(N)C=O  11.3
N[C@H]1C=N[C@H](C=O)O[C@H]1N  14.9
N[C@H]1C=N[C@H]2O[C@]1(N)[C@H]2O  17.2
N/C(=C/O)C(N)/C=N\C=O  20.4

---

C[C@H]1[C]N(C)C(=O)[C@@H]1C  0.0
CC#CN(C)C(=O)CC  0.6
CC#CN(C)/C(O)=C/C  25.2

---

C/C(=C\CBr)[SiH](C)C  0.0
C=C(CCBr)[SiH](C)C  1.5
C[Si@H]1C[C@@]1(C)CCBr  19.0
CC(CCBr)=[Si](C)C  20.6
C=[SiH]C(C)(C)CCBr  34.3

---

CC1(C)C=C(F)CO1  0.0
C=C(C)/C(=C/F)CO  10.3
CC1(C)OC/C1=C\F  19.9
C[C@]12C[C@@]1(CF)CO2  29.9

---

CC1=CC(=N)OC1=O  0.0
C=C1CC(=N)OC1=O  9.6
CC(=C=O)CN=C=O  22.6
C=C(C)C(=O)OC#N  29.1
C=C1CC1(O)OC#N  74.9